Easiest reactions found, calculated (electronic energies, gas phase; closed-shell steps only; machine-learned potential, ±0.6 kcal/mol)

Reactions of C=C(CC)C(N)C(C)C
* CC[C@@]1(C)N[C@H]1C(C)C, energy change +6.7 kcal/mol, Ea = 73.4 kcal/mol